Loss of methanethiol, calculated (gas phase, electronic energies; products apart; closed-shell steps only; ±0.7 kcal/mol)

barrier, reaction energy in kcal/mol
CS[C@@]1(O)C[C@@](C)(N=N)N1 | CC1(N=N)CC(=O)N1.CS | 34 | -2
[BH3-][OH+]CSC | CS.[BH3-][O+]=C | 39 | 23
CSCN(N)[SiH3] | C=[N+]([NH-])[SiH3].CS | 47 | 42
C/N=C(/B(N)O)C(C)SC | C=N/C(=C/C)B(N)O.CS | 53 | 22
CS[C@@]1(O)C[C@@](C)(N=N)N1 | CC1(N=N)C=C(O)N1.CS | 57 | 30
CSN/C(O)=N\C(C)Cl | C/C(Cl)=N/C(=N)O.CS | 58 | 7